Computed reactions and their energies (gas phase, electronic energies; reactants and products apart; closed-shell steps only; ±3 kJ/mol)

reactant: C=C(C)CCCC(=N)Br
product: C=C(C)C.C=CC(=N)Br
reaction energy: 94 kJ/mol

reactant: C=C(C)CCCC(=N)Br
product: C=C1CCCC(Br)NC1
reaction energy: -16 kJ/mol

reactant: C=C(C)CCCC(=N)Br
product: C=C(C)CC/C=C(/N)Br
reaction energy: 36 kJ/mol

reactant: C=C(C)CCCC(=N)Br
product: C=C(C)CCC/C=N\Br
reaction energy: 97 kJ/mol

reactant: C=C(C)CCCC(=N)Br
product: CC1CCCC(Br)=NC1
reaction energy: -37 kJ/mol

reactant: C=C(C)CCCC(=N)Br
product: C=C(C)CCC.N#CBr
reaction energy: 96 kJ/mol


reactant: CC(C=N)CCC(C)(C)C
product: C/C=C\N.C=CC(C)(C)C
reaction energy: 107 kJ/mol

reactant: CC(C=N)CCC(C)(C)C
product: C#N.CCCCC(C)(C)C
reaction energy: 40 kJ/mol


reactant: CCC#CO.O=c1[nH]cc(O)o1
product: CCC(=C=O)[C@H]1NC(=O)O[C@@H]1O
reaction energy: -227 kJ/mol

reactant: CCC#CO.O=c1[nH]cc(O)o1
product: CC=C=C(O)[C@H]1NC(=O)O[C@@H]1O
reaction energy: -159 kJ/mol

reactant: CCC#CO.O=c1[nH]cc(O)o1
product: CC=C=C(O)C1(O)NC=C(O)O1
reaction energy: -7 kJ/mol


reactant: CC1=NC(=O)CCC1(Br)Br
product: Br.CC1=NC(=O)CC=C1Br
reaction energy: 60 kJ/mol

reactant: CC1=NC(=O)CCC1(Br)Br
product: C=C1NC(=O)CCC1(Br)Br
reaction energy: -27 kJ/mol

reactant: CC1=NC(=O)CCC1(Br)Br
product: C=C1N=C(O)CCC1(Br)Br
reaction energy: 8 kJ/mol

reactant: CC1=NC(=O)CCC1(Br)Br
product: C=CC(Br)(Br)C(C)N=C=O
reaction energy: 43 kJ/mol

reactant: CC1=NC(=O)CCC1(Br)Br
product: C[C@H]1N=C2O[C@H]2CC1(Br)Br
reaction energy: 238 kJ/mol

reactant: CC1=NC(=O)CCC1(Br)Br
product: CC(=N)C(Br)(Br)CC=C=O
reaction energy: 103 kJ/mol


reactant: C/C(CO)=C(\C)CBO
product: BO.C=C(C)/C(C)=C\O
reaction energy: 117 kJ/mol

reactant: C/C(CO)=C(\C)CBO
product: C[C@H](CBO)[C@@]1(C)CO1
reaction energy: 41 kJ/mol

reactant: C/C(CO)=C(\C)CBO
product: CB(O)/C(C)=C(/C)CO
reaction energy: -43 kJ/mol


reactant: C=C(S)C(C)(C)CF
product: CC(=S)C(C)(C)CF
reaction energy: -17 kJ/mol

reactant: C=C(S)C(C)(C)CF
product: C#CC(C)(C)CF.S
reaction energy: 135 kJ/mol

reactant: C=C(S)C(C)(C)CF
product: C=C(C)C(=C)S.CF
reaction energy: 96 kJ/mol